Loss of propene: 12 computed examples (gas phase, no zero-point energy; products apart; closed-shell steps only)

barrier, reaction energy in kJ/mol
C=CC(C)(CCC)C(=C)Br>>C=C(Br)/C(C)=C/C.C=CC  241 ± 3  82 ± 3
C=C(CC)C(=C)OCCC>>C=C(CC)C(C)=O.C=CC  205 ± 2  19 ± 2
CC(=C=O)C(C)C>>C=CC.CC=C=O  372 ± 1  105 ± 1
C=CC/C(O)=C/C(C)COC>>C=CC.COCC(C)C=C=O  394 ± 2  85 ± 2
C=C(C)[Si](C)(N)NC>>C/N=[Si](/C)N.C=CC  310 ± 2  200 ± 2
C=CC[BH-](Br)C=[NH2+]>>C=CC.N=CBBr  155 ± 2  100 ± 2
CC(C)CC=C=O>>C=CC.C=CC=O  276 ± 8  102 ± 1
CC(=C=O)C(C)C>>C=CC.CC#CO  292 ± 1  226 ± 1
C=CCCC=C=O>>C=C=C=O.C=CC  245 ± 1  164 ± 1
CC(C)C(C)(NN)C(=S)Br>>C/C(NN)=C(/S)Br.C=CC  179 ± 3  103 ± 3
CCCC(=C=O)C(F)(F)F>>C=CC.OC#CC(F)(F)F  316 ± 3  250 ± 3
CCCC=C=O>>C#CO.C=CC  310 ± 1  233 ± 1